Easiest reactions found, calculated (electronic energies, gas phase; reactants and products apart; closed-shell steps only; from a machine-learned potential)

BC1(S)CO1.O[C@H]1N=C[C@@H]1F
  OC1N=CC1[SH+]C1([BH2-]F)CO1   barrier 126 ± 3 kJ/mol, ΔE -87 ± 3 kJ/mol


C=C(/C=N/NC)CN=O
  C=C1C=NOC1NNC   barrier 151 ± 3 kJ/mol, ΔE -77 ± 3 kJ/mol
  C=C(/C=N/O)/C=N/NC   barrier 241 ± 3 kJ/mol, ΔE -66 ± 3 kJ/mol  ([1,3] hydrogen shift)


CCC1=NC(CO)CC1
  CC[C@]12CC[C@H](CO1)N2   barrier 210 ± 3 kJ/mol, ΔE 9 ± 3 kJ/mol
  C=O.CCC1CCC=N1   barrier 243 ± 3 kJ/mol, ΔE 110 ± 3 kJ/mol  (loss of formaldehyde)
  C=C1CCC(CC)=N1.O   barrier 309 ± 3 kJ/mol, ΔE 41 ± 3 kJ/mol  (loss of water)
  CCC1=CCC=N1.CO   barrier 319 ± 3 kJ/mol, ΔE 116 ± 3 kJ/mol  (loss of methanol)
  CC=C=NC(CC)CO   barrier 415 ± 3 kJ/mol, ΔE 127 ± 3 kJ/mol


C[C@H](O)[C@]1(ON)CN1
  C/N=C(/ON)C(C)O   barrier 263 ± 2 kJ/mol, ΔE -67 ± 2 kJ/mol
  C=CC1(ON)CN1.O   barrier 289 ± 2 kJ/mol, ΔE 71 ± 2 kJ/mol  (loss of water)
  CC(O)/C(=C\N)ON   barrier 298 ± 2 kJ/mol, ΔE -34 ± 2 kJ/mol
  C=N[C@@H](ON)[C@H](C)O   barrier 341 ± 2 kJ/mol, ΔE -31 ± 2 kJ/mol
  C/C(O)=C1/CN1.NO   barrier 344 ± 3 kJ/mol, ΔE 122 ± 2 kJ/mol


C=CCC(O)(O)CSC
  C=CC.CSCC(=O)O   barrier 186 ± 3 kJ/mol, ΔE 11 ± 3 kJ/mol  (loss of propene)
  C=CCC(=O)CSC.O   barrier 188 ± 3 kJ/mol, ΔE 44 ± 3 kJ/mol  (loss of water)
  C=CC.CSC=C(O)O   barrier 273 ± 3 kJ/mol, ΔE 91 ± 3 kJ/mol  (loss of propene)
  C=C/C=C(/O)CSC.O   barrier 289 ± 3 kJ/mol, ΔE 74 ± 3 kJ/mol  (loss of water)
  C=CCC(=O)O.CSC   barrier 348 ± 3 kJ/mol, ΔE 12 ± 3 kJ/mol


C[C@H]1O[C@]1(O)OC=O
  CC1OC1=O.O=CO   barrier 83 ± 1 kJ/mol, ΔE 32 ± 1 kJ/mol  (loss of formic acid)
  CC(OC=O)C(=O)O   barrier 134 ± 1 kJ/mol, ΔE -138 ± 1 kJ/mol
  CC(O)C(=O)OC=O   barrier 157 ± 1 kJ/mol, ΔE -82 ± 1 kJ/mol
  C=CC(O)(O)OC=O   barrier 226 ± 1 kJ/mol, ΔE -51 ± 1 kJ/mol


C=C1C(O)=C(Cl)C1N
  C=C=C(O)/C(Cl)=C/N   barrier 133 ± 2 kJ/mol, ΔE 20 ± 2 kJ/mol  (ring opening)
  C=C(C=N)/C(O)=C/Cl   barrier 216 ± 2 kJ/mol, ΔE -54 ± 2 kJ/mol
  C[C@]12C(=O)[C@@]1(Cl)[C@@H]2N   barrier 257 ± 3 kJ/mol, ΔE 49 ± 2 kJ/mol
  C=C1C(=O)[C@H](Cl)[C@@H]1N   barrier 304 ± 2 kJ/mol, ΔE -35 ± 2 kJ/mol
  OC1=C2C[NH2+]C2[C-]1Cl   barrier 318 ± 2 kJ/mol, ΔE 288 ± 3 kJ/mol  (ring closure (ring of 4))
  C=CC(N)C(Cl)=C=O   barrier 339 ± 2 kJ/mol, ΔE -1 ± 2 kJ/mol
  CC1=C(O)C(Cl)=C1N   barrier 358 ± 2 kJ/mol, ΔE 114 ± 3 kJ/mol  ([1,5] hydrogen shift)
  C=C/C(O)=C(/Cl)C=N   barrier 381 ± 2 kJ/mol, ΔE -61 ± 2 kJ/mol


C/C(=C\C=N)C(C)N
  C=C(/C=C\N)C(C)N   barrier 130 ± 2 kJ/mol, ΔE -3 ± 2 kJ/mol  ([1,5] hydrogen shift)
  C/C=C\C=N.CC=N   barrier 433 ± 2 kJ/mol, ΔE 84 ± 2 kJ/mol